Easiest reactions found, calculated (gas phase, electronic energies; reactants and products apart; ±0.03 eV)

Start: CSC(=O)C[SiH3].O=[N+]([O-])O

| product | barrier (eV) | reaction energy (eV) | kind |
|---|---|---|---|
| CS.O=C(C[SiH3])O[N+](=O)[O-] | 1.21 | 0.32 |  |
| C=C=O.CS.O=[N+]([O-])O[SiH3] | 1.49 | 0.72 | loss of methanethiol |
| CSC(C)=O.O=[N+]([O-])O[SiH3] | 1.80 | -0.83 |  |
| CSC1(C[SiH3])OON(O)O1 | 2.85 | 2.72 | [3+2] cycloaddition |

* * *

Start: C=[N+](C)[O-].CSC(=O)COc1ccccc1

| product | barrier (eV) | reaction energy (eV) | kind |
|---|---|---|---|
| CSC1(COc2ccccc2)OCN(C)O1 | 0.77 | -0.29 | [3+2] cycloaddition |
| CSC(=O)COc1cccc(CN(C)O)c1 | 1.61 | -0.93 | addition |

* * *

Start: C=[N+](C)[O-].CSC(C)=O

| product | barrier (eV) | reaction energy (eV) | kind |
|---|---|---|---|
| CON(C)COC(C)=S | 1.90 | 0.03 |  |
| C=[N+]([O-])COC(C)SC | 2.05 | 0.33 | addition |